Computed reactions, easiest found (electronic energies, gas phase; reactants and products apart)

Start: CCC(N=C(C)C)SC

| product | barrier (kcal/mol) | reaction energy (kcal/mol) | kind |
|---|---|---|---|
| C=S.CC/C=N/C(C)C | 44.1 ± 0.6 | 27.4 ± 0.6 |  |
| C=C(C)/N=C/CC.CS | 47.6 ± 0.6 | 22.1 ± 0.6 | loss of methanethiol |
| C=S.CC/C=N\C(C)C | 52.5 ± 0.6 | 31.5 ± 0.6 |  |
| C=C(C)NC(CC)SC | 65.3 ± 0.6 | 3.4 ± 0.6 | [1,3] hydrogen shift |

Start: C=C1ON[C@@H]2CC=C2[C@H]1O

| product | barrier (kcal/mol) | reaction energy (kcal/mol) | kind |
|---|---|---|---|
| O=C1CN[C@@H]2CC=C2[C@H]1O | 25.3 ± 2.1 | -48.1 ± 0.7 | [1,3] shift of a group |
| C=CONC1C=C/C1=C/O | 78.6 ± 0.7 | 9.1 ± 0.7 |  |
| C=C(C=O)ONC1C=CC1 | 90.7 ± 0.8 | 1.9 ± 0.7 |  |

Start: C1=NCNCO1.CC(O)=C=NN

| product | barrier (kcal/mol) | reaction energy (kcal/mol) | kind |
|---|---|---|---|
| CC(=O)/C(=N/N)C1NCNCO1 | 12.5 ± 0.8 | -39.6 ± 0.8 | addition |
| CC(=C=NN)O/C=N\CNCO | 49.3 ± 0.8 | -0.1 ± 0.8 |  |